Isomers by computed energy, eV (electronic energies, gas phase; best shapes found; machine-learned potential)

isomer,energy
C=NC(Cl)(C#N)CC,0.00
CC/C(Cl)=C1/CN=N1,1.58 ± 0.02
C=NN=C=C(Cl)CC,1.89 ± 0.02
C/C=C(\Cl)C1=NN1C,2.30 ± 0.02

---

isomer,energy
O=CC1(Br)CSC1,0.00
BrC1=[O+][CH-]CSC1,2.06 ± 0.02
Br[C@@]12CSC[C@H]1O2,2.85 ± 0.02

---

isomer,energy
C=C1SCCC1SC,0.00
C=CC(SC)C(C)=S,0.78 ± 0.02
C=CC(SC)C(=C)S,0.91 ± 0.02

---

isomer,energy
OC1CCC(CF)=N1,0.00
C=C(CF)N(C)C=O,0.24 ± 0.02
C=C(O)/N=C(\C)CF,0.68 ± 0.02
C=C(CF)NCC=O,0.70 ± 0.02
C/C(CF)=N/CC=O,0.72 ± 0.02
C=C(CF)N1CC1O,1.59 ± 0.02
C=C(CF)/[N+]([CH2-])=C/O,2.87 ± 0.03

---

isomer,energy
C[C@@H](SCN)[C@@H](O)CN,0.00
C[C@@H](S)[C@H](CN)OCN,0.19 ± 0.03
CC(S)[C-](C[NH3+])OCN,2.87 ± 0.03

---

isomer,energy
CC[C@@H]1OC2=C1SP[C@H]2N,0.00
CCC1O/C(=C(\N)P)C1=S,0.00
CCC1OC(C(N)=P)=C1S,0.25 ± 0.03
CCC1S/C1=C(/[O-])C(=[NH2+])P,0.57 ± 0.03

---

isomer,energy
CC1C(Cl)=CN=C1N,0.00
CC/C(N)=N/C#CCl,1.64 ± 0.02
CC1C(Cl)=[C-][NH+]=C1N,2.21 ± 0.02
C/C=C(\N)NC#CCl,2.34 ± 0.02
C/C=C(\[NH-])[NH+]=C=CCl,3.67 ± 0.09

---

isomer,energy
C=NSNC(C)C=O,0.00
C[C@@H]1NSN2CO[C@H]12,0.26 ± 0.02
C=CC1OCN1SN,0.92 ± 0.02

---

isomer,energy
CCOC(C)C(=O)O,0.00
C[C@@H]1O[C@H](C)[C@@H](O)O1,0.30 ± 0.01
C[C@H](C=O)O[C@@H](C)O,0.67 ± 0.01

---

isomer,energy
OC1=CCOC1(O)[SiH2]Cl,0.00
OC1=C(O)C([SiH2]Cl)CO1,0.10 ± 0.03
O=C1OC[C@@H]([SiH3])[C@@]1(O)Cl,0.40 ± 0.03
O=C(Cl)C1(O)OCC[SiH2]1,0.78 ± 0.03
O=C1[SiH2][C@H](CO)[C@@]1(O)Cl,1.51 ± 0.03
O[C@@]12OC[C@@H]([SiH2]1)[C@@]2(O)Cl,1.95 ± 0.03